Loss of methane, calculated (gas phase, electronic energies; closed-shell steps only)

barrier in kcal/mol
CCN/C=C(\C)N → C.CCNC=C=N: 105.4 ± 2.1
CC(=O)C(=O)C(C)(N)O → C.CC(=O)C(=O)C(=N)O: 103.8 ± 0.6
C=NCCC(C)(O)NC → C.C=NCCC(=O)NC: 73.8 ± 0.6
CCNC[C@H](C)[C@@H](C)S → C.CCN/C=C/C(C)S: 92.9 ± 2.1
CO[O+](C)CO → C.CO/[O+]=C/O: 63.7 ± 0.2
C[C@]1(F)CC[C@]1(C)S → C.CC1(F)CCC1=S: 89.5 ± 2.1
COP(C)/C(C)=C(\C)O → C.C=C(O)/C(C)=P/OC: 72.8 ± 0.6
COC1(C)CCOP1 → C.COC1=POCC1: 99.0 ± 0.6
CC(=C=N)C(C)N → C.C/C(C#N)=C\N: 72.2 ± 0.5
COC(C)(C)CC(C)F → C.CO/C(C)=C/C(C)F: 109.2 ± 0.6
C[C@H](O)[C@H](F)N(S)CS → C.O=CC(F)N(S)CS: 100.1 ± 0.6
C[C@](O)(CN)[C@@H](O)F → C.NCC(=O)C(O)F: 89.8 ± 0.6
C/C=[NH+]\C(C)=O → C.C/C=N\C#[O+]: 80.9 ± 0.4
CC/C=C(\C)CCCC → C.CCC=C=CCCC: 109.5 ± 2.0